Calculated reactions (electronic energies, gas phase; relative to separate molecules; from a machine-learned potential, ±3 kJ/mol)

COPN.CS[N:1]=C=[NH:2] → COPN.CS[NH:1]C#[N:2] (hydrogen shift, carried by another molecule): broken N2-H3; formed N1-H3; barrier 107 kJ/mol

CO[PH:3][NH2:4].CS[N:1]=[C:2]=N → CO[PH:3][N:1](SC)[C:2](=N)[NH2:4] (two become one): broken P3-N4; formed N1-P3, C2-N4; barrier 138 kJ/mol